Computed reactions, easiest found (gas phase, electronic energies; relative to separate molecules; products apart, ions in contact; closed-shell steps only; from a machine-learned potential)

OC[C@H]1[CH+][C@@H](CO)CC1

| product | barrier (kcal/mol) | reaction energy (kcal/mol) | kind |
|---|---|---|---|
| OC[OH+]CC1C=CCC1 | 14.3 ± 0.4 | -9.0 ± 0.4 | [1,5] shift of a group |
| OCC1[CH+]C(O)=CCC1.[H][H] | 52.8 ± 0.5 | +17.8 ± 0.4 | loss of hydrogen |

C=C=NO/C(=C\C)CC

| product | barrier (kcal/mol) | reaction energy (kcal/mol) | kind |
|---|---|---|---|
| C/C=C(/CC)OCC#N | 10.0 ± 0.6 | -53.7 ± 0.6 | [1,3] shift of a group |
| C=C=NC(C)C(=O)CC | 10.6 ± 0.6 | -50.8 ± 0.6 | [1,3] shift of a group |

CCC=C=C=C(C)OC(C)C

| product | barrier (kcal/mol) | reaction energy (kcal/mol) | kind |
|---|---|---|---|
| CC#C/C=C\CC.CC(C)=O | 45.8 ± 0.4 | -3.9 ± 0.4 | loss of acetone |
| C=C=C=C=CCC.CC(C)O | 83.0 ± 0.5 | +31.6 ± 0.5 |  |

C=C(CC)N1CCCC1C

| product | barrier (kcal/mol) | reaction energy (kcal/mol) | kind |
|---|---|---|---|
| [CH-]=C(CC)[NH+]1CCCC1C | 71.0 ± 0.7 | +65.2 ± 0.7 | [1,3] hydrogen shift |

C[C@@H]1C(O)=C1S[C@@H](C)N

| product | barrier (kcal/mol) | reaction energy (kcal/mol) | kind |
|---|---|---|---|
| C/C=C(/O)[C]SC(C)N | 16.8 ± 0.6 | +5.0 ± 0.6 | ring opening |
| CC=N.C[C@H]1C(=S)[C@H]1O | 38.8 ± 0.7 | +9.3 ± 0.7 |  |
| C=CN.C[C@H]1C(=S)[C@@H]1O | 45.2 ± 0.7 | +12.5 ± 0.7 |  |
| CCC(=C=O)SC(C)N | 61.6 ± 0.6 | -37.5 ± 0.6 |  |
| C[C@@H]1C(=O)[C@H]1S[C@@H](C)N | 69.9 ± 0.6 | -17.2 ± 0.6 |  |

SC1=C(Cl)COC1

| product | barrier (kcal/mol) | reaction energy (kcal/mol) | kind |
|---|---|---|---|
| S=C1COCC1Cl | 52.0 ± 0.5 | +0.1 ± 0.5 |  |
| C=C(Cl)C(S)C=O | 64.3 ± 2.1 | +1.3 ± 0.5 |  |
| S=CC1(Cl)COC1 | 65.6 ± 0.5 | +21.5 ± 0.5 |  |
| S=C1COC=C1Cl.[H][H] | 76.5 ± 0.5 | +23.6 ± 0.5 | loss of hydrogen |
| Cl.S=C=C1COC1 | 85.8 ± 0.5 | +42.5 ± 0.5 | loss of hydrogen chloride |
| SC1=C(CCl)OC1 | 98.8 ± 0.5 | +20.9 ± 0.5 |  |

CCC1CCOC1=S

| product | barrier (kcal/mol) | reaction energy (kcal/mol) | kind |
|---|---|---|---|
| C=C.SC1=CCCO1 | 61.5 ± 0.6 | +42.3 ± 0.6 | loss of ethylene |
| CCC1=C(S)OCC1 | 63.3 ± 0.6 | +13.5 ± 0.6 |  |
| C=CC(CC)C(O)=S | 80.7 ± 0.6 | +9.1 ± 0.6 |  |
| CCC(=C=S)CCO | 81.8 ± 0.6 | +26.3 ± 0.6 |  |
| CCC(C=S)CC=O | 82.8 ± 0.6 | +17.3 ± 0.6 |  |

CC(=O)CBO.OC1(Cl)NCO1

| product | barrier (kcal/mol) | reaction energy (kcal/mol) | kind |
|---|---|---|---|
| C[C@@](O)(CBO)O[C@@]1(Cl)NCO1 | 35.2 ± 0.8 | -2.0 ± 0.8 | addition |
| CBO.CC(=O)OC1(Cl)NCO1 | 65.6 ± 0.8 | -1.2 ± 0.8 |  |